Lowest calculated barriers found (electronic energies, gas phase; products apart; ±1.5 kJ/mol)

Reactions of C#CC(O)=S

| product | barrier (kJ/mol) | reaction energy (kJ/mol) |
|---|---|---|
| C#CC(=O)S | 125 | -4 |
| C=C1SC1=O | 276 | -25 |
| C#C.O=C=S | 296 | -44 |
| OC=C=C=S | 323 | 6 |